Easiest reactions found, calculated (gas phase, electronic energies; products apart; closed-shell steps only; machine-learned potential)

CCC/C(C)=C(/CS)NC
* C=C(CCC)C(=C)NC.S, energy change +0.77 ± 0.03 eV, Ea = 2.20 ± 0.03 eV
* C=C(CCC)C(CS)NC, energy change +0.17 ± 0.03 eV, Ea = 2.58 ± 0.09 eV
* C=C.C=C(C)C(CS)NC, energy change +1.27 ± 0.03 eV, Ea = 2.82 ± 0.03 eV
* CCCC(C)/C(CS)=N/C, energy change -0.14 ± 0.03 eV, Ea = 2.87 ± 0.03 eV
* C=C(C)/C(CS)=N/C.CC, energy change +0.65 ± 0.03 eV, Ea = 2.95 ± 0.03 eV


CN(C)CC(C#N)Oc1ccccc1
* CN(C)CC=C=NC1C=CC=CC1=O, energy change +1.64 ± 0.04 eV, Ea = 2.39 ± 0.04 eV


CCCO[N+](=O)[O-]
* CCC=O.O=NO, energy change -0.80 ± 0.02 eV, Ea = 2.00 ± 0.02 eV
* C=CC.O=[N+]([O-])O, energy change +0.75 ± 0.02 eV, Ea = 2.17 ± 0.02 eV


C[SiH2]/C=C/CO
* C[SiH2]CC1CO1, energy change +0.43 ± 0.02 eV, Ea = 2.99 ± 0.02 eV
* C[SiH2][C@H]1C[C@@H]1O, energy change +0.25 ± 0.02 eV, Ea = 3.40 ± 0.09 eV
* C=C=C[SiH2]C.O, energy change +0.80 ± 0.02 eV, Ea = 3.52 ± 0.02 eV
* C=C/C=[SiH]/C.O, energy change +1.13 ± 0.02 eV, Ea = 3.94 ± 0.02 eV
* C[SiH]1C=C1CO.[H][H], energy change +2.01 ± 0.02 eV, Ea = 4.05 ± 0.02 eV


CCC(CC)=N/C(N)=C(/C)O
* CCC(CC)/N=C(/N)C(C)=O, energy change -0.46 ± 0.03 eV, Ea = 1.39 ± 0.03 eV
* CCC(CC)NC(=N)C(C)=O, energy change -0.75 ± 0.03 eV, Ea = 2.49 ± 0.04 eV


C/C=C(\O)C(S)=C(N)N
* CC/C(O)=C(/S)C(=N)N, energy change -0.18 ± 0.03 eV, Ea = 1.00 ± 0.03 eV
* CC1C(O)=C(S)C1(N)N, energy change +0.59 ± 0.03 eV, Ea = 1.77 ± 0.03 eV